Calculated reactions (gas phase, electronic energies; products apart)

reactant: CC(C)/C(=C\N)O[CH:1]1C=C[CH2:2]1
product: CC(C)/C(=C\N)O/[CH:1]=C/C=[CH2:2]
bonds: broken C1-C2
barrier: 33 ± 1 kcal/mol
reaction energy: -10 ± 1 kcal/mol

reactant: CC(C)/C(=[CH:1]\N)[O:2][CH:3]1C=[CH:4]C1
product: CC(C)C([C@@H:1](N)[C@@H:4]1C=[CH:3]C1)=[O:2]
bonds: broken O2-C3; formed C1-C4
barrier: 36 ± 1 kcal/mol
reaction energy: -19 ± 1 kcal/mol

reactant: CC(C)/[C:1](OC1C[CH:4]=[CH:3]1)=[CH:2]\N
product: CC(C)[C@:1]12O[C@@H]3C[C@H:4]1[C@@H:3]3[C@@H:2]2N
bonds: formed C1-C4, C2-C3
barrier: 62 ± 2 kcal/mol
reaction energy: -6 ± 1 kcal/mol

reactant: CC(C)/C(=[CH:1]\N)[O:2][CH:3]1C=C[CH2:4]1
product: C1=[CH:3][CH:4]=C1.CC(C)C([CH2:1]N)=[O:2]
bonds: broken O2-C3, C4-H5; formed C1-H5
barrier: 67 ± 1 kcal/mol
reaction energy: +41 ± 1 kcal/mol

reactant: C[CH:1](/C(=C\[NH2:3])OC1C=CC1)[CH3:2]
product: C/[CH:1]=C(\C=[NH:3])OC1C=CC1.[CH4:2]
bonds: broken C1-C2, N3-H4; formed C2-H4
barrier: 76 ± 1 kcal/mol
reaction energy: +16 ± 1 kcal/mol

reactant: C[CH:1](C)/C(O[CH:3]1CC=[CH:4]1)=[CH:2]\N
product: C[C:1](C)=C1O[C@@H:3](CC=[CH2:4])[C@@H:2]1N
bonds: broken C1-H5, C3-C4; formed C2-C3, C4-H5
barrier: 82 ± 1 kcal/mol
reaction energy: -13 ± 1 kcal/mol